Calculated start, saddle point and product (gas phase, electronic energies; machine-learned potential, ±0.7 kcal/mol)

COCC(C)Cl → C/C=C\OC.Cl (loss of hydrogen chloride)

15
reactant, positions in Å
C -1.44 -1.05 1.55
O -0.31 -0.71 0.78
C -0.65 0.15 -0.28
C 0.55 0.33 -1.18
C 1.80 0.77 -0.46
Cl 0.87 -1.20 -2.07
H -1.92 -0.16 1.98
H -2.18 -1.59 0.94
H -1.10 -1.70 2.35
H -0.94 1.14 0.11
H -1.49 -0.26 -0.85
H 0.27 1.05 -1.96
H 2.62 0.90 -1.16
H 2.08 0.03 0.29
H 1.61 1.72 0.05

15
transition state, 56.5 kcal/mol above the reactant
C -1.49 -0.78 1.61
O -0.37 -0.02 1.17
C -0.57 0.52 -0.07
C 0.57 0.75 -0.87
C 1.91 0.29 -0.48
Cl -0.03 -1.21 -2.49
H -2.39 -0.16 1.64
H -1.66 -1.63 0.94
H -1.25 -1.14 2.60
H -1.42 1.19 -0.19
H -0.72 -0.32 -0.94
H 0.43 1.33 -1.76
H 2.57 0.19 -1.34
H 1.86 -0.64 0.08
H 2.31 1.06 0.20

15
product, 11.7 kcal/mol relative to the reactant
C -1.66 -0.85 1.39
O -0.42 -0.22 1.09
C -0.48 0.67 0.08
C 0.60 1.07 -0.60
C 1.99 0.57 -0.35
Cl -0.28 -2.10 -2.03
H -2.43 -0.10 1.57
H -1.97 -1.50 0.57
H -1.51 -1.44 2.29
H -1.47 1.07 -0.14
H -0.10 -0.91 -1.56
H 0.44 1.82 -1.36
H 2.45 0.22 -1.27
H 1.98 -0.24 0.37
H 2.62 1.37 0.05

Bond lengths, start to saddle to product (Å; atoms in order): C3-H11 1.10, 1.22, 2.31; C4-Cl6 1.80, 2.62, 3.58; Cl6-H11 2.81, 1.91, 1.29


COC1C(=O)ON1NCN → COC=C=O.NCNN=O (retro-[2+2] cycloaddition)

19
reactant, positions in Å
C 1.13 -1.42 -2.04
O 0.28 -0.69 -1.17
C 0.46 -1.05 0.16
C -0.36 -2.25 0.59
O -0.38 -3.42 0.38
O -1.20 -1.53 1.37
N -0.37 -0.24 1.09
N -1.18 0.69 0.50
C -0.95 2.02 1.02
N 0.38 2.52 0.69
H 2.18 -1.23 -1.78
H 0.93 -2.49 -1.97
H 0.94 -1.07 -3.04
H 1.51 -1.04 0.45
H -1.17 0.63 -0.51
H -1.76 2.64 0.62
H -1.04 1.97 2.10
H 0.65 3.26 1.32
H 0.41 2.89 -0.25

19
transition state, 47.1 kcal/mol above the reactant
C 0.87 -1.01 -2.21
O 0.72 -0.51 -0.89
C 1.19 -1.39 0.06
C 0.38 -2.19 0.85
O 0.49 -3.07 1.64
O -1.10 -1.54 0.68
N -0.84 -0.40 1.28
N -1.35 0.58 0.61
C -1.12 1.94 1.06
N 0.24 2.34 0.77
H 1.92 -1.23 -2.42
H 0.28 -1.92 -2.34
H 0.52 -0.24 -2.89
H 2.24 -1.67 -0.02
H -1.67 0.37 -0.33
H -1.90 2.53 0.59
H -1.27 1.96 2.14
H 0.42 3.26 1.14
H 0.42 2.35 -0.22

19
product, 22.6 kcal/mol relative to the reactant
C -0.12 -1.12 -2.54
O 0.56 -0.27 -1.62
C 1.62 -0.90 -0.98
C 1.44 -1.55 0.16
O 1.33 -2.11 1.17
O -1.77 -1.39 0.39
N -1.75 -0.41 1.12
N -1.09 0.62 0.62
C -0.79 1.73 1.49
N 0.52 1.57 2.11
H 0.57 -1.49 -3.29
H -0.59 -1.95 -2.01
H -0.89 -0.51 -3.01
H 2.60 -0.88 -1.42
H -0.58 0.46 -0.25
H -0.90 2.64 0.91
H -1.55 1.72 2.27
H 0.59 2.17 2.92
H 1.25 1.83 1.47

Changing bonds at start, saddle and product (Å; atoms numbered as listed): C3-N7 1.49, 2.57, 4.00; C4-O6 1.35, 1.63, 3.22


C/C(SN)=C(\C)C(C)C → CC(=S)C(C)=C(C)C.N (loss of ammonia)

24
reactant, positions in Å
C -0.63 2.28 0.97
C -0.67 0.94 0.28
S -2.20 0.54 -0.51
N -3.34 0.95 0.69
C 0.39 0.13 0.13
C 1.77 0.54 0.58
C 0.30 -1.22 -0.55
C 0.69 -1.11 -2.03
C 1.16 -2.28 0.14
H -1.60 2.48 1.43
H 0.12 2.31 1.74
H -0.43 3.08 0.25
H -4.00 1.62 0.34
H -3.83 0.12 1.01
H 1.84 1.61 0.77
H 2.06 0.01 1.49
H 2.50 0.29 -0.19
H -0.74 -1.55 -0.51
H 0.02 -0.44 -2.56
H 1.71 -0.73 -2.14
H 0.64 -2.09 -2.51
H 0.93 -2.34 1.21
H 2.22 -2.06 0.04
H 0.98 -3.25 -0.30

24
transition state, 63.3 kcal/mol above the reactant
C -0.62 2.90 0.52
C -0.81 1.46 0.09
S -2.34 0.97 -0.38
N -2.03 -2.34 0.57
C 0.26 0.55 0.18
C 1.49 0.93 0.96
C 0.18 -0.83 -0.35
C -0.05 -0.90 -1.86
C 1.34 -1.74 0.03
H -1.48 3.48 0.20
H -0.53 2.98 1.60
H 0.28 3.32 0.08
H -2.54 -1.69 1.17
H -2.54 -2.24 -0.32
H 1.49 1.97 1.26
H 1.55 0.32 1.87
H 2.39 0.73 0.39
H -0.74 -1.29 0.12
H -0.88 -0.28 -2.18
H 0.85 -0.58 -2.39
H -0.26 -1.93 -2.15
H 1.50 -1.79 1.10
H 2.27 -1.42 -0.45
H 1.12 -2.75 -0.32

24
product, 2.4 kcal/mol relative to the reactant
C -0.53 2.99 0.25
C -0.83 1.53 0.07
S -2.36 1.04 -0.25
N -1.64 -2.64 0.44
C 0.28 0.59 0.25
C 1.12 0.80 1.50
C 0.57 -0.40 -0.62
C -0.12 -0.63 -1.93
C 1.69 -1.37 -0.37
H -1.26 3.59 -0.29
H -0.60 3.26 1.30
H 0.48 3.23 -0.09
H -1.67 -2.84 1.44
H -2.38 -3.17 0.02
H 0.90 1.77 1.96
H 0.89 0.04 2.25
H 2.18 0.77 1.29
H -1.89 -1.66 0.34
H -0.73 0.21 -2.26
H 0.63 -0.84 -2.70
H -0.75 -1.51 -1.86
H 2.08 -1.33 0.64
H 2.51 -1.19 -1.07
H 1.32 -2.38 -0.56

Bond lengths, start to saddle to product (Å; atoms in order): S3-N4 1.71, 3.46, 3.81; C7-H18 1.09, 1.14, 2.93; N4-H18 3.80, 1.72, 1.02